Loss of water: 10 computed examples (gas phase, electronic energies; products apart; closed-shell steps only; machine-learned potential, ±0.6 kcal/mol)

reaction energy, barrier in kcal/mol
O/N=C1/NN(O)O1 → O.O/N=C1/N=NO1: -19.6, 43.1
C=C(/C=C\OC)C(C)(O)O → C=C(/C=C\OC)C(C)=O.O: 8.0, 45.1
CSC(O)NO → CS/C=N\O.O: 3.9, 62.5
C[C@]1(O)CP[C@H](Br)CO1 → C=C1CPC(Br)CO1.O: 22.6, 67.1
C=C[C@H](CC)[C@@H]1N[C@H]1O → C=C[C@H](CC)[C@H]1C=N1.O: 23.6, 68.6
CC(C)(C)C(C)(O)CO → C/C(=C\O)C(C)(C)C.O: 11.0, 70.3
CCC(O)C=C=C=N → C/C=C/C=C=C=N.O: 8.0, 71.1
[C-]#[N+]CC(O)(Cl)C=O → O.[C-]#[N+]/C=C(/Cl)C=O: 18.2, 74.6
O[C@]1(CS/C=C\P)C[C@H]1P → O.P/C=C\SCC1=C(P)C1: 34.3, 79.2
CN(C)CC/C=C(/O)Cl → CN(C)CCC#CCl.O: 34.6, 85.7